Lowest calculated barriers found (gas phase, no zero-point energy; products apart; from a machine-learned potential)

Reactions of CCSC(C)=C=CCSCN

| product | barrier (kJ/mol) | reaction energy (kJ/mol) |
|---|---|---|
| C=C.CC(=S)/C=C\CSCN | 198 ± 3 | 57 ± 3 |

---

Reactions of CC/N=C(\O)CCC(O)(F)F

| product | barrier (kJ/mol) | reaction energy (kJ/mol) |
|---|---|---|
| CC/N=C(\O)CCC(=O)F.F | 125 ± 3 | 37 ± 3 |
| CCNC1(O)CCC(F)(F)O1 | 134 ± 3 | 4 ± 3 |
| C/C=N\C(=O)CCC(O)(F)F.[H][H] | 255 ± 3 | 124 ± 3 |
| C.C=NC(=O)CCC(O)(F)F | 270 ± 3 | 80 ± 3 |
| CCN/C(O)=C/CC(O)(F)F | 297 ± 3 | 55 ± 3 |
| CCN=C=CCC(O)(F)F.O | 311 ± 3 | 151 ± 3 |

---

Reactions of CN(CN)C1NC=C(F)C1=N

| product | barrier (kJ/mol) | reaction energy (kJ/mol) |
|---|---|---|
| C[NH+](CN)C1N=CC(F)=C1[NH-] | 174 ± 4 | 85 ± 3 |
| CN1CN[C@H]2N[C@@H]1C(=N)[C@@H]2F | 250 ± 3 | -18 ± 3 |
| C=NC1NC=C(F)C1=N.CN | 312 ± 3 | 79 ± 3 |
| CN(CN)[C@H]1C(=N)[C@@]2(F)CN12 | 320 ± 9 | 135 ± 3 |
| CN(CN)C1N=CC(F)=C1N | 403 ± 4 | -25 ± 3 |
| CN(CN)C(C#N)N/C=C/F | 452 ± 3 | 35 ± 3 |

---

Reactions of COC1=NC1F

| product | barrier (kJ/mol) | reaction energy (kJ/mol) |
|---|---|---|
| COC#[N+][CH-]F | 153 ± 2 | 54 ± 2 |
| COC1(F)C=N1 | 219 ± 2 | 15 ± 2 |
| COC(F)C#N | 274 ± 2 | -119 ± 2 |
| CC(F)N=C=O | 319 ± 2 | -231 ± 2 |